Calculated relative energies of isomers, kcal/mol (gas phase, electronic energies; best shapes found; from a machine-learned potential, ±0.6 kcal/mol)

isomer,energy
CC(=S)C1CC1,0.0
C[C@]12CC[C@H]1S2,2.7
CC1=C(S)CC1,3.4
CC1=CCC1S,5.7
C=C1CCC1S,6.3
CC1(S)C=CC1,8.6

---

isomer,energy
O=C=C/N=C1/CNC=N1,0.0
C=NCN=C=NC=C=O,33.9
O=C=C=NC1=NCNC1,40.4
C=NCC(=N)N=C=C=O,50.6
C=NC(C=N)N=C=C=O,57.8
O=C=C=NC1=NC[NH2+][CH-]1,79.5

---

isomer,energy
CCSCN(C)C=O,0.0
C[C@H]1SCN(C)[C@H]1O,6.2
CNCSC(C)C=O,16.4
C=CC(O)N(C)CS,28.0

---

isomer,energy
CC(=O)C(Cl)C=O,0.0
C/C(=C/Cl)OC=O,0.9
CC1=COC(Cl)O1,8.1

---

isomer,energy
CCCSC(=N)CO,0.0
C[C@H]1CS[C@]1(N)CO,0.4
CC(CS)C(=N)CO,1.9
CC(CS)/C(N)=C/O,3.8

---

isomer,energy
CC1(C)C(=O)NC=C1N,0.0
CC1(C)C(=O)N=CC1N,9.2
CC(C)/C(N)=C\N=C=O,10.8
CC1(C)C(N)=CN=C1O,11.4
CC1=C(N)C=NC1(C)O,15.9
CC1(C)C(=N)C=NC1O,18.4
CC1=C(O)N=CC1(C)N,19.5
C[C@]12C[C@@]1(O)N=C[C@@H]2N,36.2

---

isomer,energy
CC(=O)N(C)/C=C/SC=O,0.0
CC(=O)CN/C=C/SC=O,9.2
CC(=O)C/N=C\CSC=O,10.7
C=C(O)C/N=C\CSC=O,22.5
C=C(O)CN/C=C/SC=O,23.6
CC1(O)CN1/C=C/SC=O,33.4

---

isomer,energy
C=CCNC=O,0.0
C1=NCCCO1,1.6
C=CC/N=C\O,14.7
C=NCCC=O,14.9
[C-]#[N+]CCCO,20.5
C=COCN=C,30.4

---

isomer,energy
CN(C)C1=CCC1=O,0.0
C=CC(=C=O)N(C)C,10.2
C=C/C(=C\[O-])[N+](=C)C,20.8

---

isomer,energy
OCN1CC[SiH](O)C1,0.0
ON1CCC[SiH](O)C1,23.7
C=CC[SiH](O)CNO,40.1
CCCN(O)C[SiH]=O,64.8